Substituent effects on [R]C[Si](C)(C)Cl with hydroxide (hydrogen transfer between molecules), computed (electronic energies, gas phase; relative to the pair in contact; products in contact; lowest routes found; machine-learned potential, ±0.02 eV)

R = 4-methoxyphenyl: COc1ccc(C[Si](C)(C)Cl)cc1.[OH-] → COc1ccc([CH-][Si](C)(C)Cl)cc1.O

R,barrier relative to R = H / eV,reaction energy / eV
H,0.00,-0.25
aminomethyl,0.16,-0.01
4-methoxyphenyl,0.04,-0.27
propynyl,-0.17,-0.66
methoxy,0.15,0.17
bromo,-0.12,-0.32
(R = H: 0.20 eV)